Isomers, calculated energies in kcal/mol (gas phase, electronic energies; best shapes found; ±0.5 kcal/mol)

CC/C(N)=C/C=N  0
CCC(=N)/C=C/N  5
C/C=C(N)\C=C\N  10
C[C@H]1C(=N)C[C@H]1N  17
C=C/C(N)=C\CN  17
C[C@H]1C(N)=C[C@H]1N  21
C[C@H]1C(=N)[C@@H]1CN  35
C/C=C(N)\[C-]=C\[NH3+]  78
C/[C-]=C([NH3+])\C=C\N  79

---

C=C=C1N=C(C)[C@H]2C[C@@H]12  0
C=C[C@]12N=C(C)[C@@H]3[C@H]1[C@@H]32  13
C=CC1=C2CC2C(C)=N1  17
C=C1C2=CCC=C(C)N12  21
C=C1C2=NC(C)=CCC12  21